Computed reactions, easiest found (electronic energies, gas phase; products apart)

product, barrier, reaction energy (kcal/mol)

# CP/C=C(\Br)C=C=N
CPC/C(Br)=C\C#N	39.8 ± 0.6	-23.6 ± 0.6  ([1,5] hydrogen shift)
Br.CPC=C=CC#N	41.8 ± 0.6	+7.2 ± 0.7  (loss of hydrogen bromide)
C/P=C/C(Br)=C\[C]N	50.1 ± 0.7	+25.7 ± 0.6  ([1,6] hydrogen shift)
C/P=C/C(Br)=C\C=N	53.6 ± 0.6	-8.4 ± 0.6  ([1,5] hydrogen shift)
CP/C=C(\Br)C1C=N1	62.5 ± 0.6	+19.2 ± 0.6
CPC1N=CC=C1Br	63.2 ± 0.6	-22.8 ± 0.6
C=C(Br)C=C=N.C=P	75.7 ± 2.1	+30.6 ± 0.6

* * *

# O=C=C1CC(CS)C1
C1S[C@@H]2C[C@H]1C2.[C-]#[O+]	43.8 ± 0.6	-14.3 ± 0.6  (loss of carbon monoxide)
C=C1CC(=C=O)C1.S	76.5 ± 0.6	+22.1 ± 0.6  (loss of hydrogen sulfide)
O=C1SC[C@@H]2C[C@@H]1C2	81.5 ± 0.6	+78.7 ± 0.6
C=S.O=C=C1CCC1	83.8 ± 0.6	+29.0 ± 0.6